Easiest reactions found, calculated (electronic energies, gas phase; reactants and products apart)

Start: C#CCC(=O)C=C.C1=CCC=C1
* C#CCC(=O)[C@H]1C[C@H]2C=C[C@@H]1C2, barrier 10.5 ± 0.5 kcal/mol, energy change -28.1 ± 0.5 kcal/mol
* C=CC(=O)CC1=C[C@H]2C=C[C@@H]1C2, barrier 20.5 ± 0.5 kcal/mol, energy change -34.0 ± 0.5 kcal/mol
* C#CCC1=CC[C@H]2C=CC[C@H]2O1, barrier 24.4 ± 0.5 kcal/mol, energy change -23.8 ± 0.5 kcal/mol
* C#CCC(=O)C(C)C1C=CC=C1, barrier 28.1 ± 0.5 kcal/mol, energy change -24.4 ± 0.5 kcal/mol
* C#CCC(O)(C=C)C1C=CC=C1, barrier 31.0 ± 0.5 kcal/mol, energy change -12.0 ± 0.5 kcal/mol
* C=CC(=O)CC(=C)C1C=CC=C1, barrier 34.9 ± 0.5 kcal/mol, energy change -38.1 ± 0.5 kcal/mol
* C#CC/C(O)=C/CC1=CCC=C1, barrier 38.2 ± 0.5 kcal/mol, energy change -17.1 ± 0.5 kcal/mol
* C#CCC(=O)[C@H](C)[C@H]1C=C=CC1, barrier 87.2 ± 0.5 kcal/mol, energy change 39.8 ± 2.1 kcal/mol

Start: C[C@H]1C[Si@H]1N.OC1CON1S
* C[C@H]1C[Si@]1(N)OC[C@H](O)NS, barrier 29.4 ± 0.8 kcal/mol, energy change -97.2 ± 0.8 kcal/mol
* C[C@H]1C[C@@H](CONS)O[Si@H]1N, barrier 39.8 ± 0.8 kcal/mol, energy change -84.2 ± 0.8 kcal/mol

Start: C1=NSCS1.C=C(F)NCO
* OC/N=C(\F)CC1NSCS1, barrier 23.4 ± 0.8 kcal/mol, energy change -20.7 ± 0.8 kcal/mol
* C=C(F)NCOC1NSCS1, barrier 43.9 ± 0.8 kcal/mol, energy change -4.1 ± 0.8 kcal/mol
* C=C(F)N(CO)C1NSCS1, barrier 46.4 ± 0.9 kcal/mol, energy change -5.2 ± 0.8 kcal/mol
* OC/N=C(/F)CN1CSCS1, barrier 47.5 ± 0.8 kcal/mol, energy change -9.6 ± 0.8 kcal/mol

Start: C#CCC(O)(C#N)OC(C)=O
* C#CCC(=O)C#N.CC(=O)O, barrier 19.7 ± 0.8 kcal/mol, energy change 11.6 ± 0.8 kcal/mol
* C[C@]1(O)C=C=C[C@@](O)(C#N)O1, barrier 69.3 ± 0.8 kcal/mol, energy change 35.4 ± 0.8 kcal/mol

Start: O=C(/C=C/Cl)CCl
* ClCC1=CC(Cl)O1, barrier 46.3 ± 0.5 kcal/mol, energy change 25.4 ± 0.5 kcal/mol
* OC(/C=C/Cl)=C/Cl, barrier 64.1 ± 0.5 kcal/mol, energy change 8.5 ± 0.5 kcal/mol
* OC(=C=CCl)CCl, barrier 70.9 ± 0.5 kcal/mol, energy change 25.3 ± 0.5 kcal/mol
* O=C1[C@H](CCl)[C@@H]1Cl, barrier 74.5 ± 2.1 kcal/mol, energy change 26.5 ± 0.5 kcal/mol
* C#CC(=O)CCl.Cl, barrier 83.2 ± 0.5 kcal/mol, energy change 35.0 ± 0.5 kcal/mol

Start: C=CC(=O)CC=O.C=CO
* C=CC(=O)CC(O)CC=O, barrier 13.5 ± 0.4 kcal/mol, energy change -26.1 ± 0.4 kcal/mol
* O=CCCCC(=O)CC=O, barrier 19.5 ± 0.5 kcal/mol, energy change -32.7 ± 0.4 kcal/mol
* CC(CC=O)C(=O)CC=O, barrier 27.9 ± 0.4 kcal/mol, energy change -34.6 ± 0.4 kcal/mol
* O=CCC1=CCC(O)CO1, barrier 29.9 ± 0.4 kcal/mol, energy change -25.0 ± 0.4 kcal/mol
* C=CC(CC=O)OCC=O, barrier 52.1 ± 0.4 kcal/mol, energy change -4.8 ± 0.4 kcal/mol
* C=COC(C)C(=O)CC=O, barrier 53.5 ± 0.4 kcal/mol, energy change -16.8 ± 0.4 kcal/mol
* C=C=C(CC=O)OCCO, barrier 61.4 ± 0.4 kcal/mol, energy change 12.3 ± 0.4 kcal/mol

Start: Br.C=CC(=O)CCc1ccccc1
* CC(Br)C(=O)CCc1ccccc1, barrier 36.9 ± 0.9 kcal/mol, energy change -22.1 ± 0.9 kcal/mol
* C=CC(=O)CCC1=CC=CC(Br)C1, barrier 37.6 ± 0.9 kcal/mol, energy change 9.9 ± 1.0 kcal/mol
* O=C(CCBr)CCc1ccccc1, barrier 39.4 ± 0.9 kcal/mol, energy change -20.8 ± 0.9 kcal/mol
* C=CC(=O)CCC1=CCC(Br)C=C1, barrier 40.7 ± 1.0 kcal/mol, energy change 11.4 ± 1.0 kcal/mol
* C=C.O=C(Br)CCc1ccccc1, barrier 47.6 ± 0.9 kcal/mol, energy change 0.6 ± 0.9 kcal/mol

Start: CSC(O)(C#N)CCCl
* CS.N#CC(=O)CCCl, barrier 50.7 ± 0.6 kcal/mol, energy change 15.2 ± 0.6 kcal/mol
* C=S.N=C=C(O)CCCl, barrier 55.6 ± 0.7 kcal/mol, energy change 55.4 ± 0.6 kcal/mol
* CSC(=O)CCCl.[C-]#[NH+], barrier 56.1 ± 0.7 kcal/mol, energy change 18.8 ± 0.6 kcal/mol
* C=CC(O)(C#N)SC.Cl, barrier 66.1 ± 0.6 kcal/mol, energy change 19.9 ± 0.6 kcal/mol
* CS/C(C#N)=C\CCl.O, barrier 67.5 ± 0.6 kcal/mol, energy change 10.3 ± 0.6 kcal/mol